Computed reactions, easiest found (gas phase, no zero-point energy; products apart, ions in contact; closed-shell steps only)

reaction, barrier, reaction energy (kJ/mol)
O=C1ONC1O>>N=CO.O=C=O,139 ± 2,-271 ± 2
O=C1ONC1O>>NOC(=O)C=O,190 ± 2,-15 ± 2
O=C1ONC1O>>O=CC1(O)NO1,220 ± 2,+51 ± 2
O=C1ONC1O>>OC1=C(O)ON1,417 ± 2,+150 ± 2
C=CCC([O-])CC(=O)O>>C=C([O-])O.C=CCC=O,40 ± 2,+18 ± 2
C=CCC([O-])CC(=O)O>>C=[C-]CC(O)CC(=O)O,105 ± 2,+97 ± 2
C=CCC([O-])CC(=O)O>>O=C(O)CC1C[CH-]CO1,113 ± 2,+108 ± 2
C=CCC([O-])CC(=O)O>>C=CCC(O)/C=C(/[O-])O,116 ± 2,-17 ± 2
C=CCC([O-])CC(=O)O>>C=C[CH-]C(O)CC(=O)O,142 ± 2,+41 ± 2
C=CCC([O-])CC(=O)O>>C=CC[C-](O)CC(=O)O,261 ± 2,+140 ± 2
CC1(C)CCC1(C)N=C=O>>C=C1CCC1(C)C.N#CO,245 ± 3,+199 ± 3
CC1(C)CCC1(C)N=C=O>>C=C(C)CC/C(C)=N\C=O,249 ± 3,+57 ± 3
CC1(C)CCC1(C)N=C=O>>C=C.CC(C)=C(C)N=C=O,269 ± 9,+93 ± 3
CC1(C)CCC1(C)N=C=O>>C[C@]12CC[C@@]1(C)N=C(O)C2,333 ± 3,-6 ± 3
C=C1OC=C(C)P1N>>C=C(O/C=C\C)P=N,301 ± 2,+132 ± 2
C=C1OC=C(C)P1N>>C=CO/C=C(/C)P=N,344 ± 2,+110 ± 2